Calculated barriers (electronic energies, gas phase; relative to separate molecules; closed-shell steps only)

reaction, barrier (kcal/mol)
C=C1N[SiH]1C.CC1=C[SiH]1N -> C[C@@H]1[C@@H](CC2=N[Si@H]2C)[Si@@H]1N | 23.8 ± 0.8
C=C1N[SiH]1C.CC1=C[SiH]1N -> C=C1[C@@H]([C@]2(C)N[Si@@H]2C)[Si@H]1N | 36.6 ± 0.7
C=C1N[SiH]1C.CC1=C[SiH]1N -> C=C1[C@@H](C[C@H]2N[Si@@H]2C)[Si@H]1N | 38.7 ± 0.8
C[C@H]1[C@](C)(C=C=O)[C@]1(C)N -> CC(=N)C(C)/C(C)=C\C=O | 36.0 ± 0.7
C[C@H]1[C@](C)(C=C=O)[C@]1(C)N -> CCC(C)(C=C=O)C(C)=N | 55.8 ± 2.1
C/C=C\SC(=O)CO -> C/C=C\SC1(O)CO1 | 55.8 ± 0.6
C/C=C\SC(=O)CO -> C=CC=S.O=CCO | 59.5 ± 0.6
C/C=C\SC(=O)CO -> CC[C@@H]1SC(=O)[C@@H]1O | 60.0 ± 0.6
C/C=C\SC(=O)CO -> C/C=C\S/C(O)=C\O | 72.2 ± 0.6
C/C=C\SC(=O)CO -> C/C=C\SCC(=O)O | 85.8 ± 0.6
C/C=C/C=S -> C=C/C=C\S | 53.7 ± 0.3
C/C=C/C=S -> C[C@H]1[C@H]2S[C@@H]12 | 58.1 ± 0.3
C/C=C/C=S -> S=CC1CC1 | 65.5 ± 2.0
C/C=C/C=S -> C=CC=C=S.[H][H] | 100.7 ± 0.4
CBOC(C)(C)CO -> CB1OCC(C)(C)O1.[H][H] | 29.0 ± 0.6
CBOC(C)(C)CO -> C.CC1(C)COBO1 | 36.9 ± 0.6
CBOC(C)(C)CO -> CBO.CC(C)=CO | 66.7 ± 0.6
CBOC(C)(C)CO -> CBOC(C)(O)CC | 104.7 ± 0.6
C=CSC(=O)Br.CC(=N)C12O[S+]1[C-]2C -> C[C-]1[S+]2OC12C(C)(CC=S)NC(=O)Br | 39.4 ± 1.0
F[SiH](F)CC1CC=N1 -> C=C/N=C/C[SiH](F)F | 30.8 ± 0.6
F[SiH](F)CC1CC=N1 -> C1=NCC1.C=[Si](F)F | 77.6 ± 0.7
F[SiH](F)CC1CC=N1 -> C1=CN=C1.C[SiH](F)F | 96.0 ± 2.1
C=C(C)ONCCO -> CC(C)=O.N=CCO | 27.3 ± 0.6
C=C(C)ONCCO -> C=CNOC(=C)C.O | 75.8 ± 0.6
C=C(C)ONCCO -> C=C=C.OCCNO | 82.1 ± 0.6
C=C(C)ONCCO -> C=C(C)OCNCO | 82.2 ± 0.6
CC1=C2NC12C=O.CC1NC(=S)O1 -> CC1=C2N(C(=S)N[C@@H](C)O)[C@@]12C=O | 39.0 ± 0.9
C=C(C)/C(BC)=C/C -> C=C(C)/C(=B\C)CC | 46.5 ± 0.6
C#CC(C=C)(C=O)SCC -> C#C/C(C=O)=C/C.CC=S | 33.8 ± 0.7
C#CC(C=C)(C=O)SCC -> C#C/C(C=C)=C\O.CC=S | 39.6 ± 0.7
C#CC(C=C)(C=O)SCC -> C#C/C(C=C)=C/O.CC=S | 40.1 ± 0.7
C#CC(C=C)(C=O)SCC -> C=CC1(C=O)SCCC1=C | 78.9 ± 0.7
C=CCC(Cl)SC -> C=C/C=C/SC.Cl | 42.0 ± 0.5
C=CCC(Cl)SC -> C=C/C=C\SC.Cl | 42.4 ± 0.5
C=CCC(Cl)SC -> CS[C@@]1(Cl)C[C@@H]1C | 72.1 ± 2.1
C=CCC(Cl)SC -> CSC(Cl)C1CC1 | 76.1 ± 2.1
C=CCC(Cl)SC -> C=CCC=S.CCl | 86.2 ± 0.5
C=CCC(Cl)SC -> C[C@@H]1CS[C@H](Cl)C1 | 89.7 ± 0.5
C=CCC(Cl)SC -> C[C@@H]1CS[C@@H](Cl)C1 | 90.4 ± 0.5
C=CCC(Cl)SC -> ClC1CCCCS1 | 97.5 ± 0.5